Isomers by computed energy, kcal/mol (gas phase, electronic energies; best shapes found; ±0.6 kcal/mol)

Cc1c[nH]c(C)c1N < Cc1cn(C)cc1N < CC1=C(N)C(C)N=C1 < CC1=CN=C(C)C1N < CC1=C(N)C(C)N[C]1
0.0, 6.9, 7.1, 14.6, 40.8